Calculated reaction energies (electronic energies, gas phase; products apart; closed-shell steps only; machine-learned potential, ±0.6 kcal/mol)

{"reactant": "NC(=O)c1ccc(N)s1", "reactions_kcal_mol": [{"product": "N=C(O)c1ccc(N)s1", "reaction_energy": 11.6, "type": "[1,3] hydrogen shift"}, {"product": "N=C=O.Nc1cccs1", "reaction_energy": 19.4, "type": "loss of isocyanic acid"}, {"product": "N=C([O-])C1=[S+]C(N)=CC1", "reaction_energy": 61.7, "type": "[1,4] hydrogen shift"}, {"product": "N[C@H]1C=C[C@]2(NC2=O)S1", "reaction_energy": 54.7}, {"product": "NC(=O)C=C=CC(N)=S", "reaction_energy": 29.7}]}

---

{"reactant": "C#CCc1ccc([SiH3])s1", "reactions_kcal_mol": [{"product": "[SiH3]C1=CC2C=CC=C2S1", "reaction_energy": -7.7}, {"product": "C#CC1([SiH3])C=CC(=C)S1", "reaction_energy": 19.1, "type": "[1,5] shift of a group"}, {"product": "C#C/C=C1/C=CC([SiH3])S1", "reaction_energy": 12.2, "type": "[1,5] hydrogen shift"}]}

---

{"reactant": "CP(C)c1ccc(S(C)=O)s1", "reactions_kcal_mol": [{"product": "[CH2-][S+](O)c1ccc(P(C)C)s1", "reaction_energy": 27.8, "type": "[1,3] hydrogen shift"}, {"product": "CSC1=CC(C=O)(P(C)C)S1", "reaction_energy": 12.9}, {"product": "CP(C)C(=S)C1C=[C-][S+](C)O1", "reaction_energy": 67.3, "type": "[3,3] sigmatropic shift"}]}